Isomers, calculated energies in kcal/mol (gas phase, electronic energies; best shapes found)

CP(C)(=O)NC(N=O)C(=O)O < CP(C)NC(C(=O)O)[N+](=O)[O-] < CP(C)NC(ON=O)C(=O)O < CON([O-])C(/[NH+]=P\C)C(=O)O
0.0, 43.5 ± 0.8, 43.9 ± 0.8, 90.3 ± 2.1

---

CC#CNC(C(=O)O)c1ccccc1 < CC(=C=N)C1C=CC=C/C1=C\C(=O)O < CC(=C=N)O/C(O)=C\c1ccccc1 < CC1=C=N[C@@H](c2ccccc2)[C@H](O)O1
0.0, 9.5 ± 1.0, 20.8 ± 1.0, 35.0 ± 1.0

---

C[C@@H]1[C@H]2CCO[C@]1(Cl)CC2 < CCOC1(Cl)CCC=C1C < CCOC1=C(C)CC(Cl)C1
0.0, 9.5 ± 0.7, 13.4 ± 0.7

---

C=C[C@H](F)[C@](C)(O)Cl < C/C=C(/F)C(C)(O)Cl < C[C@@H]1O[C@](C)(Cl)[C@H]1F
0.0, 3.4 ± 0.6, 6.1 ± 0.6

---

C=C(C)OC(=O)C(=O)OCC < C=C1CC(O)(OCC)C(=O)O1 < C=C1COC(C(=O)OCC)O1
0.0, 0.5 ± 0.4, 12.0 ± 0.4

---

C=CP=O < OP1=CC=1 < OC1C=P1
0.0, 14.1 ± 0.3, 34.6 ± 0.3

---

COC(NCN)C(=O)O < CONC(CN)C(=O)O < CONC(CN)=C(O)O
0.0, 27.4 ± 0.6, 48.6 ± 0.6

---

CCC1(Cl)SC(=N)C1=O < CCC(S)(Cl)C(=O)C#N < CC[C@@]1(Cl)S[C@]1(O)C#N < CCC1(Cl)S[NH+]=C=C1[O-]
0.0, 0.1 ± 0.6, 6.0 ± 0.6, 37.0 ± 0.6

---

CN(/C=C/C#N)CS < CNCS/C=C/C#N < C=NCS/C=C/C=N < CN1CSC1C=C=N < C=[N+](C)C([S-])C=C=N
0.0, 4.1 ± 0.6, 19.7 ± 0.6, 32.5 ± 0.6, 49.5 ± 0.6

---

CC[C@@H]1CSCC(=O)[C@H]1C < CC[C@@H]1[C@H](S)CC(=O)[C@H]1C < CC[C@H](C=S)[C@H](C)C(C)=O ≈ C=C1O[C@@H](S)[C@@H](CC)[C@@H]1C < CCC(=C/S)/C(C)=C(\C)O < C=C(O)C(C)/C(=C\S)CC < C=C(O)[C@@H](C)[C@@H](C=S)CC
0.0, 0.1 ± 0.7, 16.3 ± 0.7, 16.3 ± 0.7, 22.7 ± 0.7, 27.1 ± 0.7, 29.5 ± 0.7